Addition, calculated barrier and reaction energy (electronic energies, gas phase; relative to separate molecules; closed-shell steps only; from a machine-learned potential, ±3 kJ/mol)

barrier, reaction energy in kJ/mol
C=C(C)SNO.C=C1CC1(C)F | C=C(CC[C@H]1C[C@]1(C)F)SNO | 104 | -144
N/C=C\C1=CN1.NC1=CNS1 | NC1=CN(C(N)/C=C2\CN2)S1 | 114 | -164
C=P.NCCCBr | CPNCCCBr | 115 | -134
CC1=C(Br)CS1.ON=C=S | CC1(S/C=N\O)SC=C1Br | 130 | -90
C=CC(=C)OC.C=CCCCBr | C=C(OC)C(C)C/C=C/CCBr | 155 | -100
O=C(O)CCCBr.c1ccoc1 | O=C(CCCBr)OC1CC=CO1 | 160 | -5
B.BrCCOc1ccccc1 | BC1C=CCC(OCCBr)=C1 | 166 | -2
C#N.CC(Br)c1ccco1 | C/C(Br)=C1\OC=CC1C=N | 180 | 32
C=C(NS)OC.FC1N=CNO1 | CO/C(CN1CNOC1F)=N\S | 200 | -58
C=CN(C)C.CS(=O)(=O)CCBr | C[C@H]([C@H](Br)CS(C)(=O)=O)N(C)C | 216 | -82
C=CC(=C)C.CS(=O)(=O)CCBr | C=C(C)C(C)OS(=C)(=O)CCBr | 248 | 129
C=C/C=C/OC.CCBr | COC/C=C\CCCBr | 274 | -67
CC(C)Br.[N-]=[N+]=N | CC(Br)C[N+](=[N-])N | 324 | 83
CC(=O)O.OCCBr | CC(O)(O)C(Br)CO | 336 | 12
C#N.OCCCCBr | N=CC(O)CCCBr | 391 | -43